Easiest reactions found, calculated (gas phase, no zero-point energy; relative to separate molecules; ±3 kJ/mol)

{"reactant": "C/C(N)=C/CO.O=C1SS1", "reactions_kj_mol": [{"product": "C/C(=C/CO)[NH2+]SC(=O)[S-]", "barrier": 98, "reaction_energy": -27}, {"product": "C/C(=C/CO)NC1(O)SS1", "barrier": 133, "reaction_energy": -29, "type": "addition"}, {"product": "C=C(N)C(CO)OC1SS1", "barrier": 205, "reaction_energy": 9, "type": "addition"}]}